Lowest calculated barriers found (gas phase, no zero-point energy; reactants and products apart; ±0.6 kcal/mol)

reactant: NC(O)C(F)=S
product: N[C@@H]1S[C@]1(O)F
barrier: 31.9 kcal/mol
reaction energy: -0.1 kcal/mol

reactant: NC(O)C(F)=S
product: NC(=O)C(F)S
barrier: 34.5 kcal/mol
reaction energy: -20.5 kcal/mol

reactant: NC(O)C(F)=S
product: N.O=CC(F)=S
barrier: 39.5 kcal/mol
reaction energy: 13.2 kcal/mol

reactant: NC(O)C(F)=S
product: N=CC(F)=S.O
barrier: 59.5 kcal/mol
reaction energy: 11.6 kcal/mol

reactant: Cl[BH2-]C1=[NH+]NC=CC1
product: ClBC1CC=CNN1
barrier: 15.9 kcal/mol
reaction energy: -0.8 kcal/mol

reactant: Cl[BH2-]C1=[NH+]NC=CC1
product: C=CC=N.[NH+]#C[BH2-]Cl
barrier: 44.2 kcal/mol
reaction energy: 19.0 kcal/mol

reactant: Cl[BH2-]C1=[NH+]NC=CC1
product: BC1=CC=CNN1.Cl
barrier: 49.4 kcal/mol
reaction energy: 58.3 kcal/mol

reactant: Cl[BH2-]C1=[NH+]NC=CC1
product: Cl[BH2-][C@@]12C[C@@H]1CN=[NH+]2
barrier: 71.6 kcal/mol
reaction energy: 28.4 kcal/mol

reactant: C=C1CON1.N/C(=C\F)CS
product: NC(CF)(CS)CC1=NOC1
barrier: 29.0 kcal/mol
reaction energy: -35.2 kcal/mol

reactant: C=C1CON1.N/C(=C\F)CS
product: C[C@@]1([C@H](F)/C(N)=C/S)CON1
barrier: 37.9 kcal/mol
reaction energy: -33.4 kcal/mol

reactant: O=S(=O)(O)O[C@@H]1CCC[C@@H]1Br
product: O=S(=O)([O-])[OH+][C@@H]1CCC[C@@H]1Br
barrier: 36.8 kcal/mol
reaction energy: 12.6 kcal/mol

reactant: O=S(=O)(O)O[C@@H]1CCC[C@@H]1Br
product: BrC1C=CCC1.O=S(=O)(O)O
barrier: 42.2 kcal/mol
reaction energy: 15.3 kcal/mol